Calculated reaction path (gas phase, electronic energies; from a machine-learned potential, ±1.5 kJ/mol)

FC1OC1=S → O=C1SC1F ([1,3] shift of a group)

Reactant (Å):
F -0.135 -0.454 -1.651
C -0.422 0.103 -0.475
O -0.651 -0.846 0.598
C 0.464 -0.087 0.641
S 1.758 0.125 1.536
H -1.155 0.893 -0.559

Transition state (Å), 93 kJ/mol above it:
F 0.097 -0.273 -1.700
C -0.255 0.240 -0.572
O -0.776 -1.065 0.990
C 0.185 -0.326 0.682
S 1.614 0.139 1.336
H -1.006 1.019 -0.645

Product (Å), at -57 kJ/mol:
F 0.316 -0.222 -1.637
C -0.015 0.329 -0.449
O -0.910 -1.391 1.196
C -0.230 -0.560 0.690
S 1.277 0.336 0.863
H -0.578 1.245 -0.572

Changing bonds at start, saddle and product (Å; atoms numbered as listed): C2-O3 1.45, 2.10, 2.54; C2-S5 2.97, 2.67, 1.84